Calculated relative energies of isomers, kcal/mol (gas phase, electronic energies; best shapes found; from a machine-learned potential)

| isomer | energy |
|---|---|
| CN/N=C(\OC)C(C)=O | 0.0 |
| C=C(O)/C(=N/NC)OC | 12.2 ± 0.6 |
| C=[NH+]N/C(OC)=C(\C)[O-] | 60.5 ± 2.1 |
| C=C([O-])C(/N=[NH+]/C)OC | 64.9 ± 2.1 |

---

| isomer | energy |
|---|---|
| CC(CC=O)=C(O)O | 0.0 |
| C=C(C)C(O)(O)C=O | 4.6 ± 0.3 |
| C=C1CC(O)C1(O)O | 17.1 ± 0.3 |
| C=C(C[CH-][OH2+])C(=O)O | 64.7 ± 0.4 |

---

| isomer | energy |
|---|---|
| CC(C)=C(C)C(=S)Br | 0.0 |
| CC(=C=S)C(C)(C)Br | 0.7 ± 0.6 |
| C=C(C)/C(C)=C(\S)Br | 5.1 ± 0.6 |
| CC1(C)C(=S)C1(C)Br | 17.9 ± 0.6 |

---

| isomer | energy |
|---|---|
| CN(C)C/N=C(/N)C=C=N | 0.0 |
| CN(C)/C=N/C(N)=C=CN | 5.2 ± 0.7 |
| CN(C)C1NC(N)=C=C1N | 8.7 ± 0.7 |
| CN(C)C/N=C(/N)C#CN | 13.0 ± 0.7 |

---

| isomer | energy |
|---|---|
| CCC(C)(CCl)OC=O | 0.0 |
| CCC(CCl)COC=O | 2.3 ± 0.6 |
| CCC1(Cl)CCOCO1 | 9.2 ± 0.6 |
| CCC1(Cl)COCOC1 | 14.4 ± 0.6 |
| CCC1(CCl)COCO1 | 16.3 ± 0.6 |
| CC/C(=C\Cl)COCO | 26.9 ± 0.6 |
| C/C=C(/CCl)COCO | 27.3 ± 0.7 |
| CC/C(=C\OCO)CCl | 27.4 ± 0.6 |

---

| isomer | energy |
|---|---|
| N/C(=C/S)C(=O)O | 0.0 |
| N=C(CS)C(=O)O | 0.2 ± 0.5 |
| NC1(C(=O)O)CS1 | 0.4 ± 0.5 |
| NC(C=S)C(=O)O | 6.6 ± 0.5 |
| OC1(O)NC12CS2 | 45.0 ± 0.5 |